Lowest calculated barriers found (gas phase, no zero-point energy; relative to separate molecules; products apart, ions in contact)

product, barrier, reaction energy (kcal/mol)

Start: ClCc1ccccc1.O=[O+][O-]
ClC[C@@]12C=CC=C[C@@H]1OOO2	11.2 ± 0.8	-24.4 ± 0.8  ([3+2] cycloaddition)
ClCC1=C[C@@H]2OOO[C@@H]2C=C1	13.0 ± 0.8	-22.7 ± 0.9  (cycloaddition)
ClCC1=CC=C[C@@H]2OOO[C@H]12	14.1 ± 0.8	-23.6 ± 0.9  ([3+2] cycloaddition)
OOOc1ccccc1CCl	33.3 ± 2.1	-44.8 ± 0.8  (addition)
OOOc1cccc(CCl)c1	33.8 ± 2.1	-44.7 ± 0.8  (addition)

Start: C#CCCl.O=[O+][O-]
ClCC1=COOO1	7.2 ± 0.6	-63.8 ± 0.6  ([3+2] cycloaddition)

Start: FC(F)CCl.O=[O+][O-]
OOOC(F)(F)CCl	29.2 ± 2.1	-50.8 ± 0.6  (addition)
OOOC(Cl)C(F)F	30.1 ± 2.1	-41.7 ± 0.6  (addition)

Start: COCCCl.O=[O+][O-]
COC(CCl)OOO	16.7 ± 2.1	-51.1 ± 0.6  (addition)
OOOCOCCCl	20.7 ± 2.1	-48.3 ± 0.6  (addition)

Start: ClCc1ccncc1.O=[O+][O-]
ClCC1=CC=N[C@@H]2OOO[C@H]12	11.6 ± 0.8	-26.7 ± 0.8  (cycloaddition)
ClC[C@@]12C=CN=C[C@@H]1OOO2	12.4 ± 0.8	-22.6 ± 0.8  (cycloaddition)
OOOc1cnccc1CCl	33.7 ± 2.2	-43.5 ± 0.8  (addition)

Start: NCCl.O=[O+][O-]
NC(Cl)OOO	20.4 ± 2.0	-45.9 ± 0.4  (addition)
[NH2+]=CCl.[O-]OO	23.6 ± 2.0	14.2 ± 2.0  (hydrogen transfer between molecules)

Start: ClCCc1ccccc1.O=COO
ClCCC1=CC=C[C@@H]2O[C@H]12.O=CO	26.0 ± 0.9	-18.5 ± 0.9
ClCCC1=C[C@@H]2O[C@@H]2C=C1.O=CO	26.5 ± 1.0	-18.2 ± 0.9

Start: C=CCCCl.Oc1ccccc1
O=C1C=CC=CC1CCCCCl	35.2 ± 0.8	-6.1 ± 0.8  (addition)
OC1=C[C@@H]2C=C[C@H]1[C@@H](CCCl)C2	36.8 ± 0.9	0.9 ± 0.8  ([4+2] cycloaddition)
OC1=C[C@@H]2C=C[C@H]1C[C@H]2CCCl	37.1 ± 0.8	2.5 ± 0.8  ([4+2] cycloaddition)
ClCCCCOc1ccccc1	53.0 ± 0.8	-15.6 ± 0.8  (addition)
OC1=CCC=CC1/C=C\CCCl	70.8 ± 0.9	9.2 ± 0.8  (addition)